Calculated reactions, lowest barriers found (electronic energies, gas phase; products apart; from a machine-learned potential, ±2 kJ/mol)

CC1C=C(N)SCO1

| product | reaction energy (kJ/mol) | barrier (kJ/mol) |
|---|---|---|
| C/C=C/C(N)=S.C=O | 57 | 108 |
| CC1CC(=N)SCO1 | -22 | 251 |